Computed reactions, easiest found (gas phase, no zero-point energy; reactants and products apart; closed-shell steps only; from a machine-learned potential)

From CN(C)CS.CO

| product | barrier (kcal/mol) | reaction energy (kcal/mol) | kind |
|---|---|---|---|
| CNCS.COC | 80.9 ± 0.5 | +5.4 ± 0.5 |  |

From C=COC.Fc1ccc(CS)cc1

| product | barrier (kcal/mol) | reaction energy (kcal/mol) | kind |
|---|---|---|---|
| COC(C)SCc1ccc(F)cc1 | 36.8 ± 0.9 | -22.5 ± 0.9 | addition |
| CO[C@@H]1C[C@]2(F)C=C[C@@]1(CS)C=C2 | 38.6 ± 0.9 | +1.6 ± 0.9 | [4+2] cycloaddition |
| CO[C@@H]1C[C@@H]2C=C(CS)[C@H]1C=C2F | 39.2 ± 0.9 | +1.9 ± 0.9 | [4+2] cycloaddition |
| CO/C=C/C1C=C(F)CC=C1CS | 62.6 ± 0.9 | +9.1 ± 0.9 | addition |
| C=C(OC)C1C=C(F)CC=C1CS | 68.0 ± 0.9 | +4.8 ± 0.9 | addition |
| C=C(OC)C1C=C(CS)CC=C1F | 68.8 ± 0.9 | +6.8 ± 0.9 | addition |
| C=COCC1C=C(F)CC=C1CS | 82.8 ± 1.0 | +8.1 ± 0.9 | addition |
| C[OH+][CH-]CC(S)c1ccc(F)cc1 | 91.5 ± 0.9 | +61.8 ± 0.9 | addition |
| COCCC1(F)C=C=C(CS)C=C1 | 105.8 ± 0.9 | +55.8 ± 0.9 | addition |

From C=CCCS.C=COC

| product | barrier (kcal/mol) | reaction energy (kcal/mol) | kind |
|---|---|---|---|
| C=CCCSCCOC | 55.6 ± 0.7 | -17.1 ± 0.6 | addition |

From C=COC.NCCS

| product | barrier (kcal/mol) | reaction energy (kcal/mol) | kind |
|---|---|---|---|
| COC(C)SCCN | 37.2 ± 0.6 | -20.6 ± 0.6 | addition |
| COCCSCCN | 63.6 ± 2.1 | -17.0 ± 0.6 | addition |
| CO[C@@H](C)[C@@H](N)CS | 92.4 ± 0.6 | -24.5 ± 0.6 | addition |
| COCCNCCS | 93.5 ± 0.6 | -14.2 ± 0.6 | addition |